Calculated reactions (electronic energies, gas phase; relative to the pair in contact; products in contact)

S=C=[N:2][CH2:1]C1CC1.[Br-:3] → C1CC1[CH2:1][Br:3].[S-]C#[N:2] (substitution at carbon): broken C1-N2; formed C1-Br3; Ea = 29.5 ± 0.6 kcal/mol   reaction energy 7.7 ± 0.7 kcal/mol

S=C=[N:2][CH2:1][CH:3]1C[CH2:4]1.[Br-:5] → C([CH:3]=[CH2:1])[CH2:4][Br:5].[S-]C#[N:2] (exchange): broken C1-N2, C3-C4; formed C4-Br5; Ea = 46.9 ± 0.6 kcal/mol   reaction energy 3.9 ± 0.6 kcal/mol

S=C=NCC1[CH2:1][CH2:2]1.[Br-:3] → S=C=NCC([CH2-:1])[CH2:2][Br:3] (two become one): broken C1-C2; formed C2-Br3; Ea = 73.4 ± 2.2 kcal/mol   reaction energy 63.2 ± 0.8 kcal/mol

COC[CH2:1][N:2]=C=S.[Br-:3] → COC[CH2:1][Br:3].[S-]C#[N:2] (substitution at carbon): broken C1-N2; formed C1-Br3; Ea = 29.5 ± 0.6 kcal/mol   reaction energy 6.8 ± 0.7 kcal/mol

S=C=NCC[O:1][CH3:2].[Br-:3] → S=C=NCC[O-:1].[CH3:2][Br:3] (substitution at carbon): broken O1-C2; formed C2-Br3; Ea = 46.7 ± 0.6 kcal/mol   reaction energy 43.7 ± 0.6 kcal/mol

CO[CH2:3][CH2:1][N:2]=C=S.[Br-] → CO[CH:3]=[CH2:1].S=C=[NH:2].[Br-] (fragmentation): broken C1-N2, C3-H4; formed N2-H4; Ea = 55.5 ± 0.6 kcal/mol   reaction energy 4.0 ± 0.6 kcal/mol

CC#C[CH2:1][N:2]=C=S.[Br-:3] → CC#C[CH2:1][Br:3].[S-]C#[N:2] (substitution at carbon): broken C1-N2; formed C1-Br3; Ea = 21.7 ± 0.6 kcal/mol   reaction energy 3.6 ± 0.7 kcal/mol

C[C:3]#C[CH2:1][N:2]=C=S.[Br-:4] → C[C:3](=C=[CH2:1])[Br:4].[S-]C#[N:2] (exchange): broken C1-N2; formed C3-Br4; Ea = 31.7 ± 0.6 kcal/mol   reaction energy 5.3 ± 0.7 kcal/mol

CC#C[CH2:1][N:2]=C=[S:3].[Br-:4] → C(#[N:2])[S:3][Br:4].C[C-]=C=[CH2:1] (exchange): broken C1-N2; formed S3-Br4; Ea = 45.6 ± 2.1 kcal/mol   reaction energy 41.6 ± 2.1 kcal/mol

C=CC[CH2:1][N:2]=C=S.[Br-:3] → C=CC[CH2:1][Br:3].[S-]C#[N:2] (substitution at carbon): broken C1-N2; formed C1-Br3; Ea = 26.8 ± 0.6 kcal/mol   reaction energy 6.4 ± 0.7 kcal/mol